Loss of ketene, calculated reaction energy and barrier (gas phase, no zero-point energy; products apart; closed-shell steps only; from a machine-learned potential)

(reaction energy, barrier; kJ/mol)
C=C(OC)OCNC>>C=C=O.CNCOC  57 ± 2  326 ± 2
C=C(O)CCC#CC>>C=C=O.CC#CCC  70 ± 1  385 ± 1
C=NC(CC)C(C)=O>>C=C=O.CC/C=N/C  107 ± 2  290 ± 2
C#COC(O)CN>>C=C=O.N/C=C/O  -36 ± 2  151 ± 2
C#COC(O)CN>>C=C=O.NCC=O  -75 ± 2  100 ± 2
C=C(O)C(=N)C#COC>>C=C=O.COC=C=C=N  73 ± 3  253 ± 3
C=C(O)N(C)O>>C=C=O.CNO  67 ± 2  321 ± 2